Calculated reaction path (gas phase, electronic energies; ±0.8 kcal/mol)

C=C=CCC(C)=O.C=[N+]([O-])[O-] → C=C=C/C=C(/C)[O-].C=[N+]([O-])O (hydrogen transfer between molecules)

21
reactant, positions in Å
C 1.003 1.391 -1.316
C 2.192 1.086 -1.764
C 3.380 0.770 -2.218
C 0.270 0.623 -0.260
C -0.435 1.521 0.731
C -1.116 0.821 1.869
O -0.471 2.731 0.595
H 0.496 2.253 -1.731
H 3.495 0.082 -3.046
H 4.278 1.178 -1.773
H -0.494 -0.034 -0.709
H 0.936 -0.052 0.280
H -0.403 0.185 2.395
H -1.541 1.555 2.549
H -1.897 0.154 1.482
C -1.149 -2.794 0.740
N -1.958 -1.964 0.096
O -1.707 -1.625 -1.118
O -2.980 -1.464 0.688
H -1.419 -3.064 1.744
H -0.323 -3.206 0.190

21
transition state, 14.5 kcal/mol above the reactant
C 0.822 1.283 -0.506
C 2.012 0.910 -0.916
C 3.190 0.516 -1.340
C -0.003 0.628 0.518
C -0.967 1.455 1.200
C -1.689 0.802 2.370
O -1.318 2.582 0.842
H 0.373 2.155 -0.971
H 3.288 -0.201 -2.146
H 4.106 0.893 -0.899
H -0.944 -0.246 -0.179
H 0.514 -0.088 1.151
H -1.053 0.096 2.903
H -2.046 1.574 3.048
H -2.548 0.252 1.982
C -0.051 -2.457 -1.010
N -1.048 -1.788 -1.532
O -1.429 -1.878 -2.720
O -1.725 -0.938 -0.729
H 0.164 -2.316 0.032
H 0.511 -3.087 -1.675

21
product, +9.2 kcal/mol relative to the reactant
C 0.977 1.306 0.050
C 2.178 0.933 -0.349
C 3.380 0.560 -0.728
C -0.006 0.540 0.782
C -1.151 1.197 1.284
C -2.083 0.378 2.167
O -1.476 2.379 1.041
H 0.651 2.312 -0.208
H 3.555 0.076 -1.685
H 4.253 0.721 -0.101
H -1.071 -0.213 -0.609
H 0.272 -0.423 1.195
H -1.762 -0.658 2.272
H -2.131 0.843 3.152
H -3.086 0.402 1.739
C 0.331 -1.723 -1.746
N -0.972 -1.740 -1.797
O -1.695 -2.639 -2.259
O -1.659 -0.645 -1.306
H 0.831 -0.854 -1.356
H 0.823 -2.604 -2.115

Changing bonds at start, saddle and product (Å; atoms numbered as listed): C4-H11 1.10, 1.46, 1.91; H11-O19 3.19, 1.18, 1.01